Isomers, calculated energies in kcal/mol (gas phase, electronic energies; best shapes found; from a machine-learned potential, ±0.8 kcal/mol)

CC1=C(CCl)N(C)CC[SiH]1S < CC1=C(CCl)N(C)[C@H](C)[Si@H]1S < CC1=C(CCl)N(C)CCS[SiH2]1 < C=CN(C)/C(CCl)=C(/C)[SiH2]S
0.0, 0.6, 12.5, 24.9

OC(Cl)c1ccc(Cl)cc1 < O=CC1(Cl)C=CC(Cl)=CC1 < ClC1=CC[C@]2(C=C1)O[C@H]2Cl
0.0, 26.3, 44.1